Calculated reactions, lowest barriers found (gas phase, electronic energies; products apart; closed-shell steps only)

C=NSC(F)(CC)ON=S
  C=NS/C(F)=C/C.O=NS   ΔE = +19.0 ± 0.7 kcal/mol   activation energy 48.2 ± 0.7 kcal/mol
  C=NS/C(F)=C\C.O=NS   ΔE = +19.8 ± 0.7 kcal/mol   activation energy 48.3 ± 0.7 kcal/mol
  C=NS/C(=C/C)ON=S.F   ΔE = +18.1 ± 0.7 kcal/mol   activation energy 59.2 ± 0.7 kcal/mol  (loss of hydrogen fluoride)
  C=NS/C(=C\C)ON=S.F   ΔE = +19.0 ± 0.7 kcal/mol   activation energy 64.3 ± 0.7 kcal/mol  (loss of hydrogen fluoride)
  C/C=C(\F)ON=S.CN=S   ΔE = +45.4 ± 2.1 kcal/mol   activation energy 65.2 ± 0.7 kcal/mol